Computed reactions, easiest found (electronic energies, gas phase; products apart)

{"reactant": "B[C@]12NN1[C@H](Br)[C@@]2(C)Br", "reactions_kj_mol": [{"product": "CC1(Br)C(Br)[N+]23[BH2-]C12N3", "reaction_energy": -1, "barrier": 26, "error": 3, "type": "ring closure (ring of 3)"}, {"product": "[BH2-]=C1[NH+]=N[C@H](Br)[C@@]1(C)Br", "reaction_energy": -154, "barrier": 135, "error": 9, "type": "ring opening"}, {"product": "B[C@]12NN1[C@H](Br)C2=C.Br", "reaction_energy": 100, "barrier": 208, "error": 3, "type": "loss of hydrogen bromide"}, {"product": "Br.CC1=C(Br)[N+]23[BH2-]C12N3", "reaction_energy": 109, "barrier": 224, "error": 3, "type": "loss of hydrogen bromide"}]}